Calculated reaction path (gas phase, electronic energies; machine-learned potential, ±0.03 eV)

C=C(/C=C\N)c1ccc(C#N)cc1 → C/C(=C\C=N)c1ccc(C#N)cc1 ([1,5] hydrogen shift)

Start (Å)
C 0.57 1.88 1.19
C 0.75 0.91 0.28
C 1.73 1.00 -0.81
C 2.08 2.11 -1.48
C -0.07 -0.32 0.33
C -0.46 -0.88 1.55
C -1.24 -2.03 1.59
C -1.63 -2.64 0.40
C -2.42 -3.84 0.44
N -3.06 -4.80 0.48
C -1.25 -2.10 -0.82
C -0.47 -0.95 -0.85
N 1.63 3.40 -1.24
H 1.21 2.75 1.23
H -0.20 1.81 1.94
H 2.20 0.07 -1.13
H 2.81 2.04 -2.27
H -0.13 -0.42 2.47
H -1.53 -2.46 2.54
H -1.55 -2.58 -1.74
H -0.16 -0.53 -1.80
H 1.64 4.00 -2.05
H 0.78 3.47 -0.71

Saddle point (Å), 1.22 eV above the start
C 0.48 2.04 0.88
C 0.78 0.90 0.07
C 1.72 1.00 -0.95
C 2.02 2.26 -1.50
C -0.03 -0.33 0.20
C -0.47 -0.76 1.45
C -1.22 -1.91 1.59
C -1.54 -2.67 0.47
C -2.32 -3.87 0.60
N -2.94 -4.84 0.71
C -1.11 -2.26 -0.80
C -0.36 -1.10 -0.93
N 1.70 3.38 -0.89
H 1.30 2.48 1.43
H -0.44 1.99 1.46
H 2.00 0.12 -1.52
H 2.42 2.28 -2.50
H -0.20 -0.18 2.33
H -1.55 -2.24 2.57
H -1.38 -2.84 -1.67
H -0.06 -0.77 -1.91
H 1.65 4.17 -1.53
H 0.77 3.02 -0.03

Product (Å), 0.04 eV from the start
C 0.11 2.17 0.78
C 0.48 1.04 -0.14
C 1.39 1.15 -1.13
C 2.16 2.34 -1.51
C -0.18 -0.26 0.08
C -0.47 -0.69 1.38
C -1.06 -1.93 1.61
C -1.37 -2.75 0.53
C -1.98 -4.03 0.76
N -2.47 -5.07 0.94
C -1.11 -2.33 -0.78
C -0.52 -1.10 -0.99
N 2.25 3.39 -0.79
H 0.86 2.29 1.57
H -0.86 1.99 1.24
H 1.60 0.27 -1.73
H 2.68 2.25 -2.46
H -0.23 -0.06 2.22
H -1.26 -2.26 2.62
H -1.38 -2.97 -1.61
H -0.34 -0.77 -2.00
H 2.83 4.08 -1.25
H 0.09 3.11 0.24

Changing bonds at start, saddle and product (Å; atoms numbered as listed): N13-H23 1.01, 1.32, 2.40; C1-H23 2.48, 1.38, 1.09


C[C@@H](SCF)[Si@@H](O)C=O → C=O.CC1[Si-](O)[S+]1CF (loss of formaldehyde)

Start (Å)
C 1.53 -0.85 1.38
C 0.59 0.15 0.70
S 1.30 0.61 -0.91
C 0.54 2.20 -1.16
F 1.08 3.16 -0.33
Si -1.11 -0.58 0.46
O -2.14 0.43 -0.31
C -1.03 -2.09 -0.71
O -1.77 -2.06 -1.68
H 1.12 -1.17 2.34
H 1.67 -1.74 0.76
H 2.51 -0.41 1.55
H 0.55 1.07 1.30
H 0.73 2.48 -2.19
H -0.53 2.15 -0.97
H -1.65 -1.00 1.78
H -2.50 0.03 -1.11
H -0.37 -2.96 -0.57

Saddle point (Å), 2.13 eV above the start
C 1.68 -0.82 1.16
C 0.72 0.16 0.48
S 1.63 1.05 -0.84
C 0.64 2.54 -0.95
F 0.81 3.34 0.16
Si -0.68 -0.71 -0.39
O -1.80 0.36 -0.90
C -1.54 -2.35 -0.12
O -2.69 -2.42 -0.59
H 1.18 -1.36 1.95
H 2.08 -1.54 0.45
H 2.52 -0.27 1.59
H 0.37 0.90 1.19
H 0.99 3.08 -1.83
H -0.41 2.30 -1.04
H -1.43 -1.54 0.95
H -2.60 -0.10 -1.18
H -0.95 -3.20 0.23

Product (Å), 1.24 eV from the start
C 2.50 0.30 1.57
C 1.19 0.62 0.87
S 1.51 0.92 -0.92
C 0.22 2.11 -1.28
F 0.52 3.34 -0.73
Si 0.08 -0.84 0.41
O -1.38 -0.06 0.33
C -2.66 -3.13 -0.80
O -3.18 -2.04 -0.69
H 2.31 0.10 2.62
H 2.96 -0.59 1.14
H 3.21 1.12 1.49
H 0.71 1.52 1.27
H 0.19 2.22 -2.37
H -0.73 1.77 -0.88
H -1.62 -3.30 -0.52
H -2.09 -0.63 0.00
H -3.23 -3.98 -1.20

Changing bonds at start, saddle and product (Å; atoms numbered as listed): Si6-C8 1.91, 1.87, 3.77; Si6-H16 1.48, 1.74, 3.13; S3-Si6 3.02, 2.94, 2.64; C8-H16 2.79, 1.34, 1.10